Substituent effects on [R]C1CO1 with hydrogen chloride, computed (gas phase, electronic energies; relative to separate molecules; lowest routes found; ±0.5 kcal/mol)

R = chloro: Cl.ClC1CO1 → OCC(Cl)Cl

| R | barrier (kcal/mol) | reaction energy (kcal/mol) |
|---|---|---|
| 2-furyl | 17 | -30 |
| vinyl | 23 | -30 |
| propynyl | 25 | -31 |
| silyl | 30 | -33 |
| carboxymethyl | 33 | -31 |
| chloro | 34 | -29 |
| carbamoyl | 34 | -30 |